Computed reactant, transition state and product (electronic energies, gas phase; from a machine-learned potential, ±0.4 kcal/mol)

Sc1cc[nH]n1 → S=c1cc[nH][nH]1 ([1,3] hydrogen shift)

Reactant (Å):
C -0.50 0.67 0.75
C -1.24 -0.48 0.59
N -0.57 -1.25 -0.29
N 0.57 -0.68 -0.73
C 0.61 0.48 -0.10
S 1.93 1.61 -0.33
H -0.72 1.51 1.38
H -2.17 -0.80 1.03
H -0.83 -2.16 -0.64
H 2.59 0.82 -1.19

Transition state (Å), 41.6 kcal/mol above it:
C -0.08 -1.08 -0.62
C -1.14 -0.71 0.18
N -0.87 0.47 0.76
N 0.36 0.88 0.35
C 0.86 -0.03 -0.48
S 2.41 0.56 -0.96
H 0.00 -1.97 -1.22
H -2.08 -1.22 0.37
H -1.42 1.01 1.40
H 1.41 1.55 0.19

Product (Å), at 10.6 kcal/mol:
C 0.01 -1.04 -0.60
C -1.09 -0.68 0.10
N -0.92 0.58 0.64
N 0.42 0.89 0.42
C 0.98 0.02 -0.47
S 2.45 0.24 -1.20
H 0.15 -1.92 -1.20
H -2.01 -1.20 0.27
H -1.21 0.70 1.61
H 0.67 1.87 0.40

Changing bonds at start, saddle and product (Å; atoms numbered as listed): S6-H10 1.34, 1.81, 2.89; N4-H10 2.56, 1.26, 1.01